Addition: 6 computed examples (gas phase, no zero-point energy; relative to separate molecules; closed-shell steps only; from a machine-learned potential)

reaction energy, barrier in kJ/mol
Br.OCCc1ccco1>>OCCC1(Br)C=CCO1  -14 ± 3  65 ± 3
C=CC(=C)C.O=CCO>>C=C(C)CCO/C=C\O  -20 ± 2  170 ± 2
N#Cc1ccc(C=O)cc1.[SiH4]>>N#CC1=CC([SiH3])C(C=O)=CC1  -2 ± 3  203 ± 3
C=CO.[SiH3]c1ccco1>>C=COC1([SiH3])C=CCO1  31 ± 3  227 ± 3
Brc1ccco1.[SiH4]>>[SiH3]C1CC=C(Br)O1  -42 ± 2  244 ± 2
O=CO.O=Cc1ccc(Cl)cc1>>O=C[C@]1(C(=O)O)C=C[C@H](Cl)C=C1  51 ± 4  269 ± 4